Calculated reactions, lowest barriers found (gas phase, electronic energies; reactants and products apart; machine-learned potential, ±3 kJ/mol)

product, barrier, reaction energy (kJ/mol)

Start: CO.COP(=O)(OC)OCC(F)F
COP(O)(OC)(OC)OCC(F)F	135	+43
COP(=O)(OC)OC.OCC(F)F	193	-8
COCC(F)F.COP(=O)(O)OC	257	-9

---

Start: BC(=O)N1C(=C)OC1=O
BC(=O)N=C=O.C=C=O	175	+43
BC(=O)N=C=C.O=C=O	185	-1
C#COC1=[O+][BH2-]C(O)=N1	303	+28